Computed reactant, transition state and product (gas phase, electronic energies; machine-learned potential, ±2 kJ/mol)

C=CC(C)(N)OCC → C/C=C(/C)N.CC=O (loss of acetaldehyde)

21
reactant, positions in Å
C -2.2 0.9 -1.2
C -0.9 0.8 -1.0
C -0.1 -0.4 -0.7
C 0.7 -0.9 -1.9
N -1.0 -1.5 -0.4
O 0.9 -0.1 0.3
C 0.4 0.2 1.5
C 1.6 0.8 2.3
H -2.7 1.8 -1.5
H -2.8 0.0 -1.2
H -0.3 1.7 -1.1
H 1.4 -0.1 -2.2
H 1.3 -1.7 -1.7
H 0.0 -1.1 -2.8
H -1.5 -1.3 0.5
H -0.5 -2.3 -0.1
H -0.4 1.0 1.4
H -0.0 -0.6 2.0
H 1.2 1.0 3.4
H 2.0 1.7 1.9
H 2.3 0.0 2.4

21
transition state, 181 kJ/mol above the reactant
C -1.6 1.0 -0.1
C -0.7 0.7 -1.1
C -0.3 -0.7 -1.2
C 0.8 -1.0 -2.1
N -1.1 -1.7 -0.9
O 1.0 -0.4 0.4
C 0.4 0.0 1.5
C 1.1 1.2 2.2
H -1.7 2.1 0.1
H -2.4 0.4 0.2
H -0.0 1.4 -1.5
H 1.5 -0.2 -2.3
H 1.4 -1.8 -1.7
H 0.4 -1.4 -3.1
H -1.7 -1.5 -0.1
H -0.6 -2.6 -0.7
H -0.7 0.6 1.1
H -0.1 -0.7 2.2
H 0.4 1.6 3.0
H 1.3 2.0 1.5
H 2.0 0.9 2.6

21
product, -6 kJ/mol relative to the reactant
C -2.3 1.0 0.5
C -1.1 0.9 -0.5
C -0.7 -0.2 -1.0
C 0.5 -0.3 -2.0
N -1.3 -1.5 -0.7
O 1.5 -1.8 0.9
C 1.3 -0.7 1.4
C 2.2 0.5 1.2
H -2.4 2.0 0.9
H -3.2 0.6 0.1
H -0.7 1.8 -0.8
H 0.9 0.7 -2.1
H 1.2 -1.0 -1.6
H 0.1 -0.7 -2.9
H -1.9 -1.5 0.1
H -0.6 -2.2 -0.6
H -2.1 0.4 1.4
H 0.4 -0.5 2.1
H 1.6 1.4 0.9
H 3.0 0.3 0.5
H 2.7 0.7 2.2

Bond lengths, start to saddle to product (Å; atoms in order): C3–O6 1.44, 2.07, 3.25; C7–H17 1.09, 1.29, 3.56; C1–H17 3.22, 1.47, 1.09


CB(NCS)C(O)O[SiH3] → CB(C=O)NCS.O[SiH3]

21
reactant, positions in Å
C -0.5 2.3 0.5
B 0.3 0.9 0.4
N 0.6 0.1 1.5
C 1.3 -1.1 1.5
S 0.2 -2.6 1.7
C 0.7 0.4 -1.1
O 0.2 1.3 -2.1
O 0.3 -0.9 -1.3
Si -1.3 -1.3 -1.6
H 0.1 3.1 0.1
H -1.4 2.2 -0.0
H -0.7 2.5 1.6
H 0.3 0.5 2.4
H 2.0 -1.2 2.3
H 1.8 -1.3 0.6
H -0.1 -2.4 3.0
H 1.8 0.4 -1.2
H 0.6 1.0 -2.9
H -1.7 -0.9 -3.0
H -2.2 -0.5 -0.6
H -1.4 -2.7 -1.4

21
transition state, 137 kJ/mol above the reactant
C -0.2 2.2 0.8
B 0.3 0.7 0.6
N 0.9 0.1 1.7
C 1.5 -1.3 1.7
S 0.5 -2.4 2.7
C 0.3 -0.0 -0.8
O -1.0 0.8 -1.8
O -0.4 -1.2 -0.9
Si -1.4 -0.8 -2.5
H 0.2 2.9 0.0
H -1.3 2.2 0.6
H -0.1 2.6 1.8
H 1.0 0.5 2.6
H 2.5 -1.3 2.0
H 1.4 -1.7 0.7
H 1.2 -2.1 3.9
H 1.1 0.2 -1.5
H -0.9 1.5 -2.4
H -0.3 -1.3 -3.3
H -2.2 -0.1 -3.6
H -2.4 -1.7 -2.0

21
product, 39 kJ/mol relative to the reactant
C 0.8 2.2 0.4
B 0.9 0.7 0.5
N 1.0 0.0 1.8
C 1.1 -1.4 2.0
S -0.4 -2.2 2.6
C 1.0 -0.2 -0.8
O -1.7 0.7 -1.7
O 0.7 -1.4 -0.9
Si -1.9 -0.6 -2.7
H 1.6 2.6 -0.2
H -0.2 2.5 -0.0
H 0.8 2.7 1.4
H 1.0 0.6 2.6
H 1.9 -1.6 2.8
H 1.4 -1.9 1.1
H -0.4 -1.7 3.8
H 1.3 0.4 -1.8
H -2.2 1.4 -1.8
H -0.8 -0.8 -3.6
H -3.1 -0.3 -3.5
H -2.2 -1.8 -1.9

Bond lengths, start to saddle to product (Å; atoms in order): C6–O7 1.41, 1.78, 2.89; O8–Si9 1.65, 1.97, 3.21; O7–Si9 3.00, 1.78, 1.65